Partners for FCC1CO1: lowest calculated barriers found (gas phase, electronic energies; reactants and products apart)

| partner | products | barrier (kcal/mol) | reaction energy (kcal/mol) |
|---|---|---|---|
| hydrogen bromide | OCC(Br)CF | 29.6 ± 0.4 | -34.0 ± 0.5 |
| phosphaethene | FCC1CCPO1 | 39.1 ± 2.1 | -67.7 ± 0.5 |
| boron trifluoride | C=C1CO1.F.FB(F)F | 44.3 ± 0.7 | 17.8 ± 0.6 |
| vinyl alcohol | C=CO.OC/C=C\F | 45.0 ± 0.6 | -11.1 ± 0.6 |
| trimethylamine | C[N+](C)(C)C(C[O-])CF | 45.4 ± 0.6 | 8.6 ± 0.6 |
| methylamine | CNC(CO)CF | 48.5 ± 0.5 | -31.9 ± 0.5 |
| ammonia | NC(CO)CF | 51.7 ± 0.4 | -30.3 ± 0.4 |
| formonitrile oxide | [O-][N+]#CCC(O)CF | 52.3 ± 0.6 | -41.1 ± 0.6 |